Isomers by computed energy, kcal/mol (gas phase, electronic energies; best shapes found)

isomer,energy
C1=N[C@]23C[C@H]2[C@H]3O1,0.0
C=NC1=C(C=O)C1,13.0 ± 0.5
C1=C2CC2=NCO1,22.4 ± 0.5
C1C2=C1N1COC21,89.8 ± 0.5

isomer,energy
CCN1[C@@]2(C)CNC=C[C@@]12Cl,0.0
C=C=C(Cl)C(C)(C=N)NCC,20.4 ± 0.8
CCNC1(C)CNC=C=C1Cl,27.5 ± 0.8
CC/N=C(\C)CNCC#CCl,30.6 ± 0.8

isomer,energy
CCC(N)(OC)C(=O)F,0.0
CCC([O-])(F)C(=[NH2+])OC,26.3 ± 0.6
C[CH-]C([NH3+])(OC)C(=O)F,68.9 ± 0.6

isomer,energy
CN[C@]1(C)CCC[C@@H]1C,0.0
C=C(NC)C(C)CCC,10.5 ± 0.6
C=CC(C)(CCC)NC,18.3 ± 0.6

isomer,energy
C=C(F)/C(F)=N/CN,0.0
C=[NH+][N-]/C(F)=C(/C)F,40.4 ± 0.6
C/C(F)=C(\F)N1CN1,41.9 ± 0.6
[CH]N(N)/C(F)=C(/C)F,69.0 ± 0.6

isomer,energy
CC1(C)C(F)=NOC1NO,0.0
CC(C)(/C=N/O)/C(F)=N\O,1.3 ± 0.7
CC(C)(/C=N/O)C(F)N=O,15.5 ± 0.7

isomer,energy
C[C@H](F)[C@](C)(C(=O)P)C(O)O,0.0
C[C@H](F)[C@@](C)(C(O)O)[C@@H]1OP1,6.8 ± 0.8
C[C@H](F)[C@](C)(C(O)=P)C(O)O,8.0 ± 0.8
C[C@H](F)[C@@](C)(C(O)O)[C@H]1OP1,9.9 ± 0.8

isomer,energy
N=CC(=O)C(Br)CF,0.0
N=C/C(=C\Br)OCF,13.9 ± 0.6
[O-]C(/C=[NH+]\CF)=C/Br,30.0 ± 0.6
N=C[C-](CBr)/[O+]=C\F,57.9 ± 2.1
N=C/C(=[C-]\Br)[OH+]CF,88.0 ± 0.6

isomer,energy
C=C1SNC(C)C1=O,0.0
C=C1SNCCC1=O,2.2 ± 0.6
C=CC(=O)C(=C)SN,14.2 ± 0.6
C=C(SN)C1=CCO1,39.8 ± 0.6
C=C/C(O)=C1\CS1=N,61.9 ± 0.6

isomer,energy
C/C(F)=N/S,0.0
C=C(F)NS,14.4 ± 0.3
FC/C=N/S,14.5 ± 0.3
CC(F)N=S,24.0 ± 2.0
FCCN=S,31.2 ± 2.0
FC1CN1S,31.8 ± 0.3
[CH2-]/[N+](S)=C/F,64.6 ± 0.4